Calculated reactions (gas phase, no zero-point energy; reactants and products apart; closed-shell steps only)

C=C1N=N[C@@:1]2(Br)[C@@H]1[SiH2:2]2 → C=C1N=[N+]=[C:1](Br)C1[SiH2-:2] (ring opening): broken C1-Si2; barrier 129 ± 9 kJ/mol, ΔE = 103 ± 9 kJ/mol

Br[C@@:2]12N=NC(=[CH2:1])[C@@H:3]1[SiH2]2 → Br[C:2]1=NN=C2[CH2:1][CH:3]2[SiH2]1 ([1,5] shift of a group): broken C2-C3; formed C1-C3; barrier 134 ± 3 kJ/mol, ΔE = 25 ± 3 kJ/mol

Br[C@@:3]12N=[N:2]C(=[CH2:1])[C@@H:4]1[SiH2]2 → Br[C:3]1=N[N:2]2C(=[CH:4][SiH2]1)[CH2:1]2 ([3,3] sigmatropic shift): broken C3-C4; formed C1-N2; barrier 139 ± 9 kJ/mol, ΔE = 24 ± 2 kJ/mol

C=C1N=[N:1][C@@]2(Br)[C@@H]1[SiH2:2]2 → C=C1N=[NH+:1][C@@]2(Br)[C@@H]1[SiH-:2]2 (hydrogen shift): broken Si2-H3; formed N1-H3; barrier 239 ± 2 kJ/mol, ΔE = 90 ± 2 kJ/mol

Br[C@]12N=NC(=[CH2:1])[C@H]1[SiH2:2]2 → Br[C@]12N=[N+]=C([CH3:1])[C@H]1[SiH-:2]2 ([1,4] hydrogen shift): broken Si2-H3; formed C1-H3; barrier 239 ± 2 kJ/mol, ΔE = -11 ± 2 kJ/mol

N1=N[C@@:2]2([Br:3])[SiH2][C@H]2C1=[CH2:1] → N1=C([CH2:1][Br:3])C2[SiH2][C:2]2=N1 ([1,5] shift of a group): broken C2-Br3; formed C1-Br3; barrier 260 ± 9 kJ/mol, ΔE = 24 ± 2 kJ/mol

---

CC[C@@:1](SC)(C(Cl)=[O:2])[C@H:3]([SiH3])[CH3:4] → CC/[C:1](SC)=C(\Cl)[OH:2].[SiH3][CH:3]=[CH2:4] (fragmentation): broken C1-C3, C4-H5; formed O2-H5; barrier 249 ± 3 kJ/mol, ΔE = 148 ± 3 kJ/mol

CC[C@@:1](SC)(C(Cl)=[O:2])[C@H:3]([SiH3])[CH3:4] → CC/[C:1](SC)=C(/Cl)[OH:2].[SiH3][CH:3]=[CH2:4] (fragmentation): broken C1-C3, C4-H5; formed O2-H5; barrier 283 ± 3 kJ/mol, ΔE = 165 ± 3 kJ/mol

CS[C@](C[CH3:1])(C(=O)Cl)[C@@H](C)[SiH3:2] → CS[C@@]1(C(=O)Cl)C[CH2:1][SiH2:2][C@@H]1C.[H:3][H:4] (loss of hydrogen): broken C1-H3, Si2-H4; formed C1-Si2, H3-H4; barrier 327 ± 3 kJ/mol, ΔE = 37 ± 3 kJ/mol

CC[C@](C(=O)Cl)([S:1][CH3:2])[C@@H:3](C)[SiH3] → CC[C@]1(C(=O)Cl)[S:1][C@:3]1(C)[SiH3].[CH4:2] (loss of methane): broken S1-C2, C3-H4; formed S1-C3, C2-H4; barrier 367 ± 9 kJ/mol, ΔE = 44 ± 3 kJ/mol

---

C[N:5]1C(=[CH2:1])C[C:2]12[CH2:3][CH2:4]2 → C/[N:5]=C1/C[C:2](=[CH2:3])[CH2:4][CH2:1]1 (rearrangement): broken C2-N5, C3-C4; formed C1-C4; barrier 303 ± 3 kJ/mol, ΔE = -143 ± 2 kJ/mol

CN1C(=[CH2:1])[CH2:2][C:3]12[CH2:4][CH2:5]2 → CN1C(=[CH2:2])[CH2:1][CH2:5][C:3]1=[CH2:4] (rearrangement): broken C2-C3, C4-C5; formed C1-C5; barrier 319 ± 2 kJ/mol, ΔE = -156 ± 2 kJ/mol

C=C1C[C:1]2(C[CH2:2]2)[N:3]1C → C=C(C[C:1]1=[CH:2]C1)[NH:3]C (rearrangement): broken C1-N3, C2-H4; formed N3-H4; barrier 329 ± 2 kJ/mol, ΔE = 67 ± 2 kJ/mol

C[N:3]1C2(CC2)C[C:2]1=[CH2:1] → C[NH:3]C1(C[C:2]#[CH:1])CC1 (rearrangement): broken C1-H4, C2-N3; formed N3-H4; barrier 350 ± 2 kJ/mol, ΔE = 35 ± 2 kJ/mol

CN1C2(CC2)[CH2:3][C:2]1=[CH2:1] → CN(C1([CH3:3])CC1)[C:2]#[CH:1] (rearrangement): broken C1-H4, C2-C3; formed C3-H4; barrier 469 ± 2 kJ/mol, ΔE = 58 ± 2 kJ/mol

---

CO[CH:1]1C(=S)N[O:2]1 → CO/[CH:1]=C(\[S-])[NH+]=[O:2] (ring opening): broken C1-O2; barrier 98 ± 9 kJ/mol, ΔE = 61 ± 9 kJ/mol

CO[CH:1]1[O:2][NH:3][C:4]1=S → CO[CH:1]=[O:2].S=[C:4]=[NH:3] (retro-[2+2] cycloaddition): broken C1-C4, O2-N3; barrier 137 ± 9 kJ/mol, ΔE = -257 ± 2 kJ/mol

COC1O[NH:1]C1=[S:2] → COC1O[N:1]=C1[SH:2] ([1,3] hydrogen shift): broken N1-H3; formed S2-H3; barrier 188 ± 2 kJ/mol, ΔE = 2 ± 2 kJ/mol

CO[CH:1]1ON[C:2]1=[S:3] → CO[C@:1]12ON[C@H:2]1[S:3]2 (rearrangement): broken C1-H4; formed C1-S3, C2-H4; barrier 203 ± 2 kJ/mol, ΔE = 51 ± 2 kJ/mol

CO[CH:1]1[O:2][NH:3][C:4]1=[S:5] → CO[CH:1]=[O:2].[NH:3]1[C:4][S:5]1 (fragmentation): broken C1-C4, O2-N3; formed N3-S5; barrier 227 ± 2 kJ/mol, ΔE = 54 ± 2 kJ/mol

N1O[CH:3]([O:2][CH3:1])C1=[S:4] → N1O[CH:3]=C1[SH:4].[CH2:1]=[O:2] (loss of formaldehyde): broken C1-H5, O2-C3; formed S4-H5; barrier 231 ± 2 kJ/mol, ΔE = 117 ± 2 kJ/mol

---

CC(C)OC(Cl)[S:3][CH2:2][CH3:1] → CC(C)OC(Cl)[SH:3].[CH2:1]=[CH2:2] (loss of ethylene): broken C1-H4, C2-S3; formed S3-H4; barrier 312 ± 3 kJ/mol, ΔE = 112 ± 3 kJ/mol

---

CC1N=C[C:3]1=[CH2:2].NC1CCN1[SH:1] → C[C@H]1N=C[C@@:3]1([S:1]N1CC[C@H]1N)[CH3:2] (addition): broken S1-H4; formed S1-C3, H4-C2; barrier 122 ± 9 kJ/mol, ΔE = -109 ± 4 kJ/mol

---

C/C=C/N(C=O)[C:1](CC)([OH:2])[OH:3] → C/C=C/N(C=O)[C:1](CC)=[O:3].[OH2:2] (loss of water): broken C1-O2, O3-H4; formed O2-H4; barrier 185 ± 3 kJ/mol, ΔE = 22 ± 3 kJ/mol

C/C=C/N(C=O)[C:1](O)([OH:2])[CH2:3]C → C/C=C/N(C=O)[C:1](O)=[O:2].C[CH3:3] (loss of ethane): broken C1-C3, O2-H4; formed C3-H4; barrier 352 ± 3 kJ/mol, ΔE = -1 ± 3 kJ/mol

---

CN[C:1]#C[O:2][C:3](C)(C)[CH3:4] → CN[CH:1]=C=[O:2].C[C:3](C)=[CH2:4] (fragmentation): broken O2-C3, C4-H5; formed C1-H5; barrier 133 ± 3 kJ/mol, ΔE = -31 ± 3 kJ/mol

CC(C)(C)O[C:2]#CN[CH3:1] → CC(C)(C)O/[CH:2]=[C-]/[NH+]=[CH2:1] ([1,4] hydrogen shift): broken C1-H3; formed C2-H3; barrier 206 ± 3 kJ/mol, ΔE = 88 ± 3 kJ/mol

CNC#[C:1][O:2][C:3](C)(C)C → C[NH+]=C=[C:1]([O-:2])[C:3](C)(C)C ([1,2] shift of a group): broken O2-C3; formed C1-C3; barrier 252 ± 9 kJ/mol, ΔE = -72 ± 3 kJ/mol

CC(C)(C)OC#[C:2][NH:1]C → CC(C)(C)O[C]/[CH:2]=[N:1]\C ([1,2] hydrogen shift): broken N1-H3; formed C2-H3; barrier 289 ± 3 kJ/mol, ΔE = 60 ± 3 kJ/mol